Computed reactions, easiest found (gas phase, no zero-point energy; relative to separate molecules; products apart, ions in contact; closed-shell steps only; machine-learned potential)

Start: N#CC(=N)O.O=C=C(Cl)OO

| product | reaction energy (kcal/mol) | barrier (kcal/mol) |
|---|---|---|
| N#CC(=N)O/C(O)=C(/Cl)OO | -15.7 ± 0.8 | 39.5 ± 0.8 |

Start: Cc1c(O)[nH]c(CN)cc1=O

| product | reaction energy (kcal/mol) | barrier (kcal/mol) |
|---|---|---|
| CC1=C([O-])C=C(CN)[NH2+]C1=O | 31.9 ± 0.8 | 57.2 ± 0.8 |
| Cc1c([O-])cc(CN)nc1[OH2+] | 59.5 ± 0.8 | 65.5 ± 0.8 |
| CC1=C([O-])CC(CN)=[NH+]C1=O | 20.5 ± 0.8 | 107.0 ± 0.8 |
| Cc1c(O)cc(CN)nc1O | -5.2 ± 0.8 | 118.0 ± 0.8 |

Start: CN1C=CC1=N.ONCF

| product | reaction energy (kcal/mol) | barrier (kcal/mol) |
|---|---|---|
| CN1CC(ONCF)C1=N | -28.5 ± 0.7 | 62.0 ± 0.7 |

Start: C=NC(C)(O)/C=N/C

| product | reaction energy (kcal/mol) | barrier (kcal/mol) |
|---|---|---|
| C=NC(=C)/C=N/C.O | 19.9 ± 0.6 | 72.0 ± 0.6 |
| C=N[C@H]1N(C)[C@]1(C)O | 19.6 ± 0.6 | 74.3 ± 0.6 |
| C/N=C/C(C)=O.C=N | 15.2 ± 0.6 | 84.3 ± 0.6 |
| C.C=NC(=O)/C=N/C | 12.5 ± 0.6 | 91.5 ± 0.6 |

Start: CC(=N)C(C)(Br)P(C)CS

| product | reaction energy (kcal/mol) | barrier (kcal/mol) |
|---|---|---|
| CP1CS[C@](C)(N)[C@@]1(C)Br | -12.0 ± 0.7 | 34.9 ± 0.7 |
| C/C(N)=C(/C)Br.C=PCS | 35.2 ± 0.7 | 54.0 ± 0.7 |
| C=C(N)C(C)(Br)P(C)CS | 3.4 ± 0.7 | 69.3 ± 0.7 |
| CC(=N)C(C)(Br)CP(C)S | -12.6 ± 0.7 | 73.3 ± 0.7 |
| C/P=C(/C)Br.C=S.CC=N | 56.6 ± 0.7 | 78.3 ± 2.1 |
| CC#N.CC(Br)P(C)CS | 4.6 ± 0.7 | 96.8 ± 0.8 |

Start: CCN1CCC(C)(F)C1

| product | reaction energy (kcal/mol) | barrier (kcal/mol) |
|---|---|---|
| C=C1CCN(CC)C1.F | 18.0 ± 0.6 | 60.6 ± 0.6 |
| CCN1C=C(C)CC1.F | 13.9 ± 0.7 | 63.9 ± 0.6 |

Start: C#CCOC.N=C1CCC1F

| product | reaction energy (kcal/mol) | barrier (kcal/mol) |
|---|---|---|
| COC=C=C[C@]1(N)CC[C@@H]1F | -25.9 ± 0.8 | 33.1 ± 0.8 |
| C=C(COC)[C@H]1C[C@@H](F)C1=N | -40.5 ± 0.8 | 72.4 ± 2.1 |

Start: C=C(N)CN=O.CC(S)(Cl)C=N

| product | reaction energy (kcal/mol) | barrier (kcal/mol) |
|---|---|---|
| CC(S)(Cl)CNC/C(N)=C/N=O | -26.9 ± 0.8 | 37.7 ± 0.9 |
| C[C@](S)(Cl)/C=N/C[C@H](N)CN=O | -15.8 ± 0.9 | 81.0 ± 0.9 |

Start: N/C=C1\N=CC12CSC2=O

| product | reaction energy (kcal/mol) | barrier (kcal/mol) |
|---|---|---|
| C#[N+]/C(=C\N)C1=C([O-])SC1 | 34.0 ± 2.1 | 42.9 ± 2.1 |
| C=S.N/C=C1\N=CC1=C=O | 46.4 ± 0.7 | 56.4 ± 0.7 |
| NC1C(=O)SCC2=CN=C21 | 29.9 ± 0.7 | 58.2 ± 0.7 |

Start: C/C=C/SCF.CCC(N)NP

| product | reaction energy (kcal/mol) | barrier (kcal/mol) |
|---|---|---|
| CC[C@H](N)NP[C@@H](CC)SCF | -26.5 ± 0.8 | 31.2 ± 0.8 |

Start: C[C@H]1CC=N[C@](F)(Cl)[C@@]1(O)F

| product | reaction energy (kcal/mol) | barrier (kcal/mol) |
|---|---|---|
| C[C@H]1C=CN=C(F)[C@@]1(O)F.Cl | 15.0 ± 0.8 | 42.5 ± 0.8 |
| C[C@H]1CC=N[C@](F)(Cl)C1=O.F | 13.4 ± 0.8 | 45.8 ± 0.8 |
| C[C@H]1C=CN=C(Cl)[C@@]1(O)F.F | 13.2 ± 0.8 | 58.8 ± 0.8 |
| C[C@H]1CC=[NH+][C@](F)(Cl)[C@@]1([O-])F | 41.9 ± 0.8 | 61.4 ± 0.8 |
| CC(C/C=N\[C]F)C(=O)F.Cl | 52.5 ± 0.8 | 61.8 ± 0.8 |
| CC1=C(F)C(F)(Cl)N=CC1.O | 21.1 ± 0.8 | 87.2 ± 0.8 |
| C[C@@H](C/C=N\[C@H](F)Cl)C(=O)F | 6.9 ± 0.8 | 91.3 ± 0.8 |

Start: COC/[O+]=C(/C)C1CCC1

| product | reaction energy (kcal/mol) | barrier (kcal/mol) |
|---|---|---|
| C=C.C=C/C(C)=[O+]\COC | 23.6 ± 0.4 | 43.4 ± 0.4 |
| C=C([OH+]COC)C1CCC1 | 26.6 ± 0.4 | 72.7 ± 0.4 |